Computed reactions, easiest found (gas phase, electronic energies; reactants and products apart; closed-shell steps only; from a machine-learned potential)

Start: C=C=C(C=C)NCC
- C=C1CC=C1NCC: Ea = 34.2 ± 0.6 kcal/mol, energy change -7.8 ± 0.6 kcal/mol
- C=C.C=CC(=N)C=C: Ea = 51.2 ± 0.6 kcal/mol, energy change +6.0 ± 0.6 kcal/mol
- C=C1/C(=N\CC)C1C: Ea = 68.0 ± 2.1 kcal/mol, energy change +12.5 ± 0.6 kcal/mol
- C#C.CC#CNCC: Ea = 74.8 ± 0.6 kcal/mol, energy change +44.5 ± 0.6 kcal/mol


Start: CC(C)NC=O
- CC(C)/N=C/O: Ea = 47.0 ± 0.4 kcal/mol, energy change +11.4 ± 0.4 kcal/mol
- C=CC.N=CO: Ea = 62.7 ± 0.4 kcal/mol, energy change +32.7 ± 0.4 kcal/mol
- CC(C)OC=N: Ea = 70.0 ± 0.4 kcal/mol, energy change +14.4 ± 0.4 kcal/mol
- C=CC.NC=O: Ea = 83.1 ± 0.4 kcal/mol, energy change +22.0 ± 0.4 kcal/mol
- CC(C)N=C=O.[H][H]: Ea = 84.8 ± 0.4 kcal/mol, energy change +25.4 ± 0.4 kcal/mol
- CC(C)N.[C-]#[O+]: Ea = 85.8 ± 0.4 kcal/mol, energy change +15.1 ± 0.4 kcal/mol
- CCC.N=C=O: Ea = 90.3 ± 0.4 kcal/mol, energy change +9.1 ± 0.4 kcal/mol


Start: N=C=C1OC1=O.NC(F)CBr
- N=C=C(O)C(=O)NC(F)CBr: Ea = 8.9 ± 0.8 kcal/mol, energy change -56.6 ± 0.8 kcal/mol


Start: NC1=CCCOCO1
- N=C1CCCOCO1: Ea = 56.2 ± 0.6 kcal/mol, energy change -8.1 ± 0.6 kcal/mol
- N=C=CCCOCO: Ea = 60.8 ± 0.6 kcal/mol, energy change +19.9 ± 0.6 kcal/mol
- NC(=O)C1CCOC1: Ea = 64.4 ± 2.1 kcal/mol, energy change -26.9 ± 0.6 kcal/mol


Start: C=NC1=NOC1C
- C=N/C(=C\C)N=O: Ea = 34.7 ± 0.6 kcal/mol, energy change +3.2 ± 2.1 kcal/mol
- C=N/C(=C/C)N=O: Ea = 42.5 ± 0.6 kcal/mol, energy change +5.7 ± 0.5 kcal/mol
- C=CON=C=NC: Ea = 59.9 ± 0.5 kcal/mol, energy change +8.5 ± 0.5 kcal/mol
- C=C/C(N=C)=N\O: Ea = 60.6 ± 0.5 kcal/mol, energy change -10.7 ± 0.5 kcal/mol


Start: CC(C)(C)C1COC1
- C=CC(C)(C)C.C=O: Ea = 68.2 ± 0.3 kcal/mol, energy change +9.1 ± 0.3 kcal/mol
- CO/C=C/C(C)(C)C: Ea = 78.7 ± 0.3 kcal/mol, energy change -2.1 ± 0.3 kcal/mol
- C=C(CO)C(C)(C)C: Ea = 88.5 ± 0.3 kcal/mol, energy change -9.4 ± 0.3 kcal/mol


Start: COC(=C=S)CCl
- C=[O+]/C(=C/[S-])CCl: Ea = 38.4 ± 0.5 kcal/mol, energy change +25.1 ± 2.1 kcal/mol
- C=C(OC)C(=S)Cl: Ea = 40.6 ± 0.5 kcal/mol, energy change -11.2 ± 0.5 kcal/mol
- C=O.SC#CCCl: Ea = 52.3 ± 0.5 kcal/mol, energy change +21.1 ± 0.5 kcal/mol
- CO/C(C=S)=C\Cl: Ea = 52.8 ± 0.5 kcal/mol, energy change -7.5 ± 0.5 kcal/mol


Start: CO[C@H](N)C[C@@H](C)F
- CC(F)CC=N.CO: Ea = 57.6 ± 0.6 kcal/mol, energy change +18.4 ± 0.6 kcal/mol
- C/C=C/C(N)OC.F: Ea = 63.5 ± 0.6 kcal/mol, energy change +16.9 ± 0.6 kcal/mol
- C=CCC(N)OC.F: Ea = 64.1 ± 0.6 kcal/mol, energy change +18.9 ± 0.6 kcal/mol
- CO/C=C\C(C)F.N: Ea = 72.0 ± 0.6 kcal/mol, energy change +21.3 ± 0.6 kcal/mol
- CC(C)F.COC=N: Ea = 107.5 ± 0.6 kcal/mol, energy change +11.1 ± 0.6 kcal/mol


Start: C[C@H]1COC[C@](C)(CO)C1
- C=C(C)CC(C)(CO)CO: Ea = 85.1 ± 0.4 kcal/mol, energy change +13.7 ± 0.4 kcal/mol
- CC(C=O)CC(C)(C)CO: Ea = 93.6 ± 2.0 kcal/mol, energy change +3.3 ± 0.4 kcal/mol
- C=O.C[C@H]1COC[C@@H](C)C1: Ea = 96.3 ± 0.4 kcal/mol, energy change +20.6 ± 0.4 kcal/mol


Start: CNCC(C)(C)C(C)=O
- C=C(O)C(C)(C)CNC: Ea = 69.4 ± 0.6 kcal/mol, energy change +13.2 ± 0.6 kcal/mol
- CC1(C)CNCC1(C)O: Ea = 78.4 ± 0.6 kcal/mol, energy change -3.7 ± 0.6 kcal/mol
- C=N.CC(=O)C(C)(C)C: Ea = 90.5 ± 2.1 kcal/mol, energy change +15.9 ± 0.6 kcal/mol
- C.CC1(C)CNCC1=O: Ea = 93.2 ± 0.6 kcal/mol, energy change +3.4 ± 0.6 kcal/mol
- C=NC.CC(=O)C(C)C: Ea = 100.1 ± 0.7 kcal/mol, energy change +20.6 ± 0.6 kcal/mol


Start: CCN(CC)SCBr
- CCN(CC)CSBr: Ea = 39.0 ± 0.6 kcal/mol, energy change -5.7 ± 0.6 kcal/mol
- Br.CCN1CCCS1: Ea = 67.8 ± 0.6 kcal/mol, energy change +4.5 ± 0.6 kcal/mol
- C=C.CCNSCBr: Ea = 78.3 ± 0.6 kcal/mol, energy change +21.5 ± 0.6 kcal/mol


Start: COC1(OP)CC1
- COC(=O)CCP: Ea = 47.8 ± 0.5 kcal/mol, energy change -33.2 ± 0.5 kcal/mol
- COP.O=C1CC1: Ea = 49.3 ± 0.5 kcal/mol, energy change +22.9 ± 0.5 kcal/mol
- CC/C(OC)=[O+]\[PH-]: Ea = 49.9 ± 0.5 kcal/mol, energy change +10.3 ± 0.6 kcal/mol
- COC1=CC1.OP: Ea = 76.2 ± 0.5 kcal/mol, energy change +44.5 ± 0.5 kcal/mol
- CO.POC1=CC1: Ea = 86.4 ± 0.5 kcal/mol, energy change +47.7 ± 0.5 kcal/mol